Loss of methanethiol, calculated reaction energy and barrier (gas phase, electronic energies; products apart; closed-shell steps only)

(reaction energy, barrier; kcal/mol)
CSC(C)(O)C#CS>>CC(=O)C#CS.CS  9 ± 1  45 ± 1
CSC(=N)CC(C)N>>CC(N)CC#N.CS  9 ± 1  58 ± 1
CSC1(F)CCCN=C1C>>CC1=NCCC=C1F.CS  22 ± 1  61 ± 2
CSC(C)(O)C#CS>>CC(O)=C=C=S.CS  6 ± 1  35 ± 1
CSC1(N)OCC=C1F>>CS.N=C1OCC=C1F  10 ± 1  38 ± 1
CC/C(=N/C)C(S)OC>>CC/C(C=O)=N/C.CS  7 ± 1  79 ± 1
CS[C@@](O)(CC=O)[C@H](O)F>>CS.O=CCC(=O)C(O)F  12 ± 1  47 ± 1
C=C=C(SCF)C(O)SC>>C=C=C(C=O)SCF.CS  12 ± 1  48 ± 1
CSC1(N)OCC=C1F>>CS.Nc1occc1F  11 ± 1  37 ± 1
CSC1(O)C2=C(OP1C)S2>>CP1OC2=C(S2)C1=O.CS  9 ± 1  46 ± 1